Computed reactions, easiest found (gas phase, no zero-point energy; reactants and products apart; closed-shell steps only)

{
 "reactant": "N/C(S)=N\\CCF",
 "reactions_kcal_mol": [
  {
   "product": "NC(=S)NCCF",
   "barrier": 23.0,
   "reaction_energy": -13.6,
   "error": 0.5,
   "type": "[1,3] hydrogen shift"
  }
 ]
}


{
 "reactant": "CC1(N)CP1.N/C=C\\NO",
 "reactions_kcal_mol": [
  {
   "product": "C[C@@]1(N[C@H](CN)NO)CP1",
   "barrier": 52.8,
   "reaction_energy": -17.3,
   "error": 0.7,
   "type": "addition"
  }
 ]
}


{
 "reactant": "C=CC(C)(N)NC",
 "reactions_kcal_mol": [
  {
   "product": "C/C=C(/C)N.C=N",
   "barrier": 44.8,
   "reaction_energy": 12.5,
   "error": 0.5
  },
  {
   "product": "C=CC(C)=N.CN",
   "barrier": 54.9,
   "reaction_energy": 11.7,
   "error": 0.5,
   "type": "loss of methylamine"
  },
  {
   "product": "C=C/C(C)=N/C.N",
   "barrier": 59.6,
   "reaction_energy": 8.0,
   "error": 0.5,
   "type": "loss of ammonia"
  },
  {
   "product": "C=C/C(C)=N\\C.N",
   "barrier": 60.2,
   "reaction_energy": 8.5,
   "error": 0.5,
   "type": "loss of ammonia"
  },
  {
   "product": "C=[C-]C(C)(N)[NH2+]C",
   "barrier": 65.1,
   "reaction_energy": 62.1,
   "error": 0.5,
   "type": "[1,3] hydrogen shift"
  },
  {
   "product": "C=CC(=C)NC.N",
   "barrier": 74.8,
   "reaction_energy": 10.0,
   "error": 0.5,
   "type": "loss of ammonia"
  }
 ]
}


{
 "reactant": "C=C/C=C\\F.N=CC1CC1=N",
 "reactions_kcal_mol": [
  {
   "product": "N=C[C@@H]1C[C@@]12CC=C[C@H](F)N2",
   "barrier": 26.9,
   "reaction_energy": -53.9,
   "error": 0.8,
   "type": "[4+2] cycloaddition"
  }
 ]
}


{
 "reactant": "C/C(=C\\N)SC(O)C=O",
 "reactions_kcal_mol": [
  {
   "product": "CC(=S)C(N)O/C=C\\O",
   "barrier": 27.1,
   "reaction_energy": 14.9,
   "error": 0.6,
   "type": "[3,3] sigmatropic shift"
  },
  {
   "product": "CC(=S)CN.O=CC=O",
   "barrier": 40.8,
   "reaction_energy": 25.3,
   "error": 0.6
  },
  {
   "product": "C=C1S[C@@H](O)CO[C@@H]1N",
   "barrier": 54.4,
   "reaction_energy": 1.4,
   "error": 0.7
  },
  {
   "product": "CC(=S)CN.O=C=CO",
   "barrier": 68.2,
   "reaction_energy": 42.7,
   "error": 0.6
  },
  {
   "product": "C/C(=C\\N)S/C(O)=C\\O",
   "barrier": 72.0,
   "reaction_energy": 7.7,
   "error": 0.6,
   "type": "[1,3] hydrogen shift"
  }
 ]
}


{
 "reactant": "C=C(C)C(C)(OC)N(C)OC",
 "reactions_kcal_mol": [
  {
   "product": "C=NOC.COC(C)=C(C)C",
   "barrier": 48.0,
   "reaction_energy": 9.4,
   "error": 0.8
  },
  {
   "product": "C=NC(C)(OC)C(=C)C.CO",
   "barrier": 59.2,
   "reaction_energy": -16.8,
   "error": 0.8,
   "type": "loss of methanol"
  },
  {
   "product": "C/N=C(/C)OC.C=C(C)OC",
   "barrier": 65.8,
   "reaction_energy": -25.5,
   "error": 2.2
  }
 ]
}